Loss of water, calculated (gas phase, no zero-point energy; closed-shell steps only; ±0.6 kcal/mol)

barrier in kcal/mol
C/C=N/[C@H](C)[C@@H](F)NO>>C/C=N/C(C)C(=N)F.O  69.0
COC(=N)CC(C)O>>C/C=C/C(=N)OC.O  68.5
C[N+](C)=C(O)CO>>C[N+](C)=C1CO1.O  52.9
CNC(N)N(C)O>>C/N=C(\N)NC.O  66.5
CC1=CCB[C@H](O)[C@@]1(C)O>>CC1=CCBC(O)=C1C.O  50.0